Easiest reactions found, calculated (gas phase, no zero-point energy; machine-learned potential, ±2 kJ/mol)

**C/C(P)=C1/C=CO1**
1. CC(P)=C=CC=O; barrier 105 kJ/mol   ΔE = -66 kJ/mol
2. CC(=P)C1C=CO1; barrier 235 kJ/mol   ΔE = 2 kJ/mol
3. CC(=P)C1=CCO1; barrier 272 kJ/mol   ΔE = -25 kJ/mol
4. C=C(P)C1=CCO1; barrier 315 kJ/mol   ΔE = -11 kJ/mol